Isomers by computed energy, kJ/mol (electronic energies, gas phase; best shapes found; ±3 kJ/mol)

| isomer | energy |
|---|---|
| N/C=C1/OC(N)CCC1=O | 0 |
| N/C=C/OC1CCC(=O)N1 | 1 |
| N=CCCC(=O)C(=O)CN | 42 |
| N=CCCC(=O)/C(O)=C\N | 51 |
| N/C=C/CC(=O)/C(O)=C\N | 57 |
| N/[C-]=C1/[OH+]C(N)CCC1=O | 292 |